Computed reactant, transition state and product (gas phase, no zero-point energy; machine-learned potential, ±1.5 kJ/mol)

C#CCN[O-] → [C-]1=CONC1 (ring closure (ring of 5))

Reactant (Å):
C -0.7 0.3 0.3
N -0.1 0.3 1.6
O 1.0 1.2 1.5
C 0.1 -0.3 -0.8
C 0.7 -0.8 -1.7
H -1.0 1.3 0.0
H -1.7 -0.3 0.3
H 0.3 -0.6 1.7
H 1.3 -1.3 -2.4

Transition state (Å), 35 kJ/mol above it:
C -0.9 0.2 0.2
N 0.1 0.2 1.3
O 1.3 0.6 0.9
C -0.3 -0.4 -1.0
C 0.9 -0.5 -1.3
H -1.2 1.3 0.0
H -1.8 -0.3 0.6
H 0.2 -0.7 1.6
H 1.7 -0.7 -1.9

Product (Å), at -44 kJ/mol:
C -0.9 0.2 0.2
N 0.2 0.2 1.2
O 1.4 0.2 0.3
C -0.5 -0.4 -1.1
C 0.9 -0.3 -0.9
H -1.2 1.3 0.1
H -1.8 -0.3 0.7
H 0.2 -0.8 1.5
H 1.7 -0.5 -1.6

Changing bonds at start, saddle and product (Å; atoms numbered as listed): O3-C5 3.77, 2.49, 1.45